Ring closure (ring of 4): 6 computed examples (electronic energies, gas phase; closed-shell steps only; machine-learned potential, ±0.02 eV)

(barrier, reaction energy; eV)
C=CC(=C)C(C)=S → CC(=S)C1=CCC1: 1.71, +0.18
C=CC(=C)C(O)CS → OC(CS)C1=CCC1: 1.92, +0.37
O=C=C1CPC1=O → O=C1OC2=C1CP2: 1.98, +1.97
C=C/C(C)=C(\O)F → CC1=CCC1(O)F: 2.11, +0.21
C=C/C(C#N)=C\N → N#CC1=CCC1N: 2.48, +0.69
C/C(N)=C1\C(=C/[SiH3])C1C → C[C@@H]1C2=C1[C@@](C)(N)[C@@H]2[SiH3]: 3.24, +2.39